Computed reactant, transition state and product (electronic energies, gas phase; ±0.5 kcal/mol)

C=C(C)C(C)(C)S → CC1(C)SC1(C)C

19
reactant, positions in Å
C 1.6 -1.0 -0.2
C 0.6 -0.5 0.4
C 0.2 -1.0 1.8
C -0.3 0.5 -0.2
C -0.0 0.8 -1.7
C -1.8 0.2 -0.1
S -0.1 2.1 0.7
H 2.3 -1.8 0.3
H 1.9 -0.7 -1.2
H 1.0 -1.6 2.2
H -0.7 -1.5 1.8
H 0.1 -0.1 2.5
H -0.1 -0.1 -2.3
H 1.0 1.2 -1.8
H -0.7 1.5 -2.1
H -2.0 -0.8 -0.6
H -2.4 0.9 -0.6
H -2.1 0.1 1.0
H 1.2 2.3 0.5

19
transition state, 51.1 kcal/mol above the reactant
C 1.3 0.7 1.3
C 0.8 -0.0 0.2
C 1.7 -0.7 -0.7
C -0.6 0.2 -0.1
C -1.2 -0.7 -1.2
C -1.6 0.2 1.1
S -0.4 1.9 -0.8
H 2.3 0.7 1.5
H 0.6 0.8 2.2
H 1.5 -0.5 -1.7
H 2.7 -0.4 -0.5
H 1.6 -1.8 -0.6
H -0.6 -0.6 -2.1
H -2.2 -0.3 -1.5
H -1.3 -1.7 -0.9
H -2.6 0.4 0.7
H -1.4 0.9 1.8
H -1.6 -0.8 1.5
H 0.8 1.7 0.6

19
product, -6.2 kcal/mol relative to the reactant
C 1.3 0.6 1.4
C 0.7 0.3 -0.0
C 1.6 -0.6 -0.8
C -0.7 0.2 -0.2
C -1.3 -0.7 -1.2
C -1.7 0.5 1.0
S 0.1 1.7 -0.9
H 2.3 1.0 1.3
H 1.3 -0.3 2.0
H 1.3 -0.8 -1.8
H 2.7 -0.2 -0.8
H 1.7 -1.6 -0.3
H -0.7 -0.8 -2.1
H -2.3 -0.4 -1.5
H -1.4 -1.7 -0.7
H -2.6 0.8 0.6
H -1.3 1.3 1.6
H -1.8 -0.4 1.5
H 0.7 1.3 1.9

Bond lengths, start to saddle to product (Å; atoms in order): S7-H19 1.34, 1.83, 2.93; C1-H19 3.42, 1.34, 1.08; C2-S7 2.74, 2.45, 1.84